Computed reactions and their energies (gas phase, no zero-point energy; reactants and products apart; from a machine-learned potential)

Cc1cn(C)nc1C.[C]1COC=N1

| product | reaction energy (kJ/mol) | kind |
|---|---|---|
| CC1=CN(C)NC1(C)N1[C]CO[C]1 | 108 ± 4 | addition |

C[C@]12C=C1[C@H]2F.O=C(S)CCS

| product | reaction energy (kJ/mol) | kind |
|---|---|---|
| CC1=C[C@H](SC(=O)CCS)[C@H]1F | -289 ± 4 |  |

CC(C)=C(F)S.O=C1CNC1=S

| product | reaction energy (kJ/mol) | kind |
|---|---|---|
| CC(C)(C(F)=S)C1(S)NCC1=O | -68 ± 4 | addition |
| CC(C)=C(F)SC1(S)NCC1=O | -35 ± 4 | addition |
| CC(C)(SC1NCC1=O)C(F)=S | -53 ± 4 | addition |
| CC(C)(OC1CNC1=S)C(F)=S | -55 ± 4 | addition |
| CC(C)C(F)(S)SC1=NCC1=O | -39 ± 4 | addition |

C/N=C/OC(C)NC

| product | reaction energy (kJ/mol) | kind |
|---|---|---|
| C/C=N\C.CNC=O | 23 ± 2 |  |
| C/N=C/NC.CC=O | 48 ± 2 | loss of acetaldehyde |
| C/C=N/C.CNC=O | 8 ± 2 |  |

C1=CSC2N=CC=C2N1

| product | reaction energy (kJ/mol) | kind |
|---|---|---|
| C1=CC2(C=N1)NC=CS2 | 64 ± 3 | [1,5] shift of a group |
| C1=CC2NC=CSC2=N1 | 32 ± 3 | [1,5] hydrogen shift |

C=C(C)[C@]1(P)C2=C[C@@H]21

| product | reaction energy (kJ/mol) | kind |
|---|---|---|
| C=C1C=CC(P)=C1C | -352 ± 2 |  |

CCC#C[C@H]1C[C@H]2SC[C@@H]12

| product | reaction energy (kJ/mol) | kind |
|---|---|---|
| CCC=C=CCC1C=CS1 | -5 ± 3 |  |
| C=CC(C#CCC)CC=S | -7 ± 3 |  |

C[C@H](F)C(=O)[C@@](C)(O)N=O

| product | reaction energy (kJ/mol) | kind |
|---|---|---|
| C[C@H](F)[C@]1(O)O[C@@]1(C)N=O | 70 ± 3 |  |
| C/C(O)=N\O.CC(F)=C=O | 84 ± 3 |  |
| C/C(F)=C(\O)C(C)(O)N=O | 34 ± 3 | [1,3] hydrogen shift |
| C=C(N=O)C(=O)C(C)F.O | 81 ± 3 | loss of water |
| C.CC(F)C(=O)C(=O)N=O | 102 ± 9 | loss of methane |